Computed reactant, transition state and product (gas phase, no zero-point energy; from a machine-learned potential, ±2 kJ/mol)

CCC1CCC=C1S → CCC1CCCC1=S

Start (Å)
C -1.69 -0.83 1.60
C -1.04 0.31 0.84
C -0.27 -0.16 -0.40
C 1.06 -0.85 -0.07
C 2.14 0.24 -0.19
C 1.50 1.23 -1.13
C 0.19 1.00 -1.25
S -0.92 2.04 -2.12
H -2.41 -1.36 0.98
H -2.21 -0.47 2.49
H -0.95 -1.57 1.93
H -1.81 1.02 0.53
H -0.35 0.86 1.48
H -0.93 -0.82 -0.98
H 1.05 -1.32 0.92
H 1.26 -1.64 -0.80
H 3.08 -0.15 -0.57
H 2.36 0.71 0.77
H 2.03 2.04 -1.60
H -1.78 1.08 -2.47

Saddle point (Å), 213 kJ/mol above the start
C -1.52 -0.73 1.87
C -0.95 0.37 0.98
C -0.48 -0.15 -0.37
C 0.85 -0.92 -0.30
C 1.94 0.16 -0.45
C 1.26 1.23 -1.23
C -0.14 1.04 -1.27
S -1.36 2.05 -1.98
H -2.38 -1.20 1.39
H -1.84 -0.33 2.83
H -0.78 -1.51 2.07
H -1.72 1.13 0.81
H -0.12 0.87 1.49
H -1.27 -0.74 -0.82
H 0.96 -1.49 0.62
H 0.92 -1.61 -1.14
H 2.85 -0.21 -0.92
H 2.23 0.56 0.52
H 1.75 2.04 -1.75
H 0.10 0.76 -2.39

Product (Å), -11 kJ/mol from the start
C -1.52 -0.73 1.92
C -0.98 0.39 1.04
C -0.56 -0.11 -0.35
C 0.76 -0.91 -0.32
C 1.84 0.15 -0.54
C 1.22 1.06 -1.59
C -0.26 1.06 -1.27
S -1.34 2.14 -1.79
H -2.40 -1.19 1.46
H -1.82 -0.35 2.89
H -0.78 -1.51 2.08
H -1.75 1.15 0.90
H -0.13 0.87 1.52
H -1.39 -0.68 -0.76
H 0.89 -1.47 0.61
H 0.77 -1.63 -1.14
H 2.79 -0.28 -0.86
H 2.01 0.70 0.38
H 1.62 2.07 -1.64
H 1.33 0.62 -2.59

Changing bonds at start, saddle and product (Å; atoms numbered as listed): S8–H20 1.34, 1.99, 3.18; C6–H20 3.55, 1.71, 1.09